Easiest reactions found, calculated (electronic energies, gas phase; products apart; ±0.5 kcal/mol)

From C/C(=C/S)C(F)F

| product | barrier (kcal/mol) | reaction energy (kcal/mol) | kind |
|---|---|---|---|
| C/C(C=S)=C\F.F | 37.0 | +12.7 | loss of hydrogen fluoride |
| CC(C=S)C(F)F | 54.1 | -0.2 |  |